Lowest calculated barriers found (gas phase, no zero-point energy; from a machine-learned potential)

{
  "reactant": "C[C@H]1CCN2C[Si@H]2O1",
  "reactions_kcal_mol": [
    {
      "product": "C[C@H]1CC=N[Si@@H](C)O1",
      "barrier": 51.4,
      "reaction_energy": -39.0,
      "error": 2.1
    }
  ]
}

* * *

{
  "reactant": "CC1([SiH3])CN=C[SiH2]O1",
  "reactions_kcal_mol": [
    {
      "product": "CC1CN=C[SiH2]O[SiH2]1",
      "barrier": 46.5,
      "reaction_energy": -46.0,
      "error": 0.6
    },
    {
      "product": "C=C([SiH3])C/N=C\\[SiH2]O",
      "barrier": 58.5,
      "reaction_energy": 6.2,
      "error": 0.6
    },
    {
      "product": "C=NC[SiH2]OC(=C)[SiH3]",
      "barrier": 61.4,
      "reaction_energy": 14.1,
      "error": 0.7
    },
    {
      "product": "C/C([SiH3])=C\\N=C/[SiH2]O",
      "barrier": 65.4,
      "reaction_energy": 0.6,
      "error": 0.6
    },
    {
      "product": "CC(=[SiH2])C/N=C\\[SiH2]O",
      "barrier": 66.5,
      "reaction_energy": 25.2,
      "error": 0.6
    },
    {
      "product": "C=NC[SiH2]OC(C)=[SiH2]",
      "barrier": 70.9,
      "reaction_energy": 34.4,
      "error": 0.6
    },
    {
      "product": "CC1([SiH3])CN[C][SiH2]O1",
      "barrier": 80.9,
      "reaction_energy": 33.8,
      "error": 0.6,
      "type": "[1,2] hydrogen shift"
    }
  ]
}